Isomers, calculated energies in kcal/mol (electronic energies, gas phase; best shapes found; ±0.7 kcal/mol)

| isomer | energy |
|---|---|
| CC(=O)CC(F)CC#N | 0.0 |
| CC1=CC(F)CC(=N)O1 | 7.0 |
| C=C(O)CC(F)CC#N | 11.5 |
| C[C@@]1(O)C[C@@H](F)C=C=N1 | 50.4 |
| C[C@@]1(O)C[C@H](F)C=C=N1 | 51.1 |

| isomer | energy |
|---|---|
| CC1(C)O[Si](C)(C)CC1F | 0.0 |
| C[C@@]1(O)C[Si](C)(C)C[C@@H]1F | 25.2 |
| CC(=O)C(F)C[Si](C)(C)C | 29.0 |
| C=C(O)C(F)C[Si](C)(C)C | 41.0 |